Calculated barriers (gas phase, no zero-point energy; relative to separate molecules)

C=C(C=O)N=N.CC(O)(Br)C=O
  C=C(C=O)[NH+]=N.CC(=O)C=O.[Br-]   activation energy 60 ± 4 kJ/mol  (loss of bromide)
C#CC.C[C@H]1C(=N)[C@H]1C
  C=C=CN[C@H]1[C@@H](C)[C@H]1C   activation energy 149 ± 3 kJ/mol  (addition)
FC1NOC1=S
  N=CF.O=C=S   activation energy 78 ± 9 kJ/mol  (retro-[2+2] cycloaddition)
  F.S=C1C=NO1   activation energy 238 ± 2 kJ/mol  (loss of hydrogen fluoride)
  F[C@H]1S[C@]12NO2   activation energy 284 ± 9 kJ/mol
  F[C@H]1N2O[C@]12S   activation energy 312 ± 2 kJ/mol
C=C/C(N)=C/C
  CC1CC=C1N   activation energy 180 ± 2 kJ/mol  (ring closure (ring of 4))
  C=[C-]/C([NH3+])=C/C   activation energy 336 ± 2 kJ/mol  ([1,3] hydrogen shift)